[1,3] hydrogen shift, calculated barrier and reaction energy (electronic energies, gas phase; closed-shell steps only; machine-learned potential, ±0.6 kcal/mol)

(barrier, reaction energy; kcal/mol)
CS(=O)(=O)[SiH2]Cl → CS(=O)(O)=[SiH]Cl: 46, 27
O=C1OCOC1F → OC1=C(F)OCO1: 92, 39
C/C=C(\C)N1CC(C)=C1C → [CH2-]C1=C(C)C[NH+]1/C(C)=C/C: 77, 49
S/C=C/OCCl → S=CCOCCl: 57, 0
CCC(CC(C)=N)N(N)S → CCC(CC(C)=N)N([NH3+])[S-]: 37, 20
C=C1NCC(C=S)C1=O → CC1=NCC(C=S)C1=O: 68, -9
CC(=O)[C@H]1N[C@@](F)(Br)[C@@H]1C → C=C(O)[C@H]1N[C@@](F)(Br)[C@@H]1C: 71, 11
C=C1C(=C=O)PC(=O)C1Cl → C=C1C(=C=O)P=C(O)C1Cl: 59, 2
CSCC(CO)N=N → CSC/C(CO)=N/N: 66, -8
CC1=C(N=O)C(=S)CN1 → Cc1[nH]cc(S)c1N=O: 52, -10